CS(=O)(=O)CC(=O)F with 6 partners: lowest computed barriers found (gas phase, no zero-point energy; relative to the pair in contact; products in contact; ±3 kJ/mol)

- acetylium → CC(=O)F.CS(=O)(=O)CC#[O+] (barrier 87 kJ/mol, reaction energy 66 kJ/mol)
- methoxymethyl cation → COCF.CS(=O)(=O)CC#[O+] (barrier 103 kJ/mol, reaction energy 84 kJ/mol)
- bromide → CBr.O=C(F)CS(=O)[O-] (barrier 162 kJ/mol, reaction energy 102 kJ/mol)
- tert-butyl cation → CC(C)(C)F.CS(=O)(=O)CC#[O+] (barrier 55 kJ/mol, reaction energy 42 kJ/mol)
- acetaldehyde enolate → C=CO.CS(=O)([O-])=CC(=O)F (barrier 4 kJ/mol, reaction energy -39 kJ/mol)
- cyanomethanide → C=S(=O)([O-])CC(=O)F.CC#N (barrier 40 kJ/mol, reaction energy -17 kJ/mol)